Computed reactions and their energies (electronic energies, gas phase; products apart; from a machine-learned potential, ±0.7 kcal/mol)

product, reaction energy (kcal/mol)

# C[C@@H](C=O)[C@@H](S)C(C)(C)N
C[C@@H]1[C@@H](S)C(C)(C)N[C@@H]1O	-10.1
C/C=C\O.CC(C)(N)C=S	27.5
C[C@H]1[C@H](O)[C@]1(S)C(C)(C)N	14.2
CC(C)N.CC(C=O)C=S	23.9
CC(C)(N)C=S.CCC=O	19.0
C=C(C)[C@H](S)[C@@H](C)C=O.N	17.1
CC(C)=N.CC(C=O)CS	14.1

* * *

# CC(NO)NSC#CCl
CC(=N)NO.S=C=CCl	-12.7
CC(=N)NSC#CCl.O	-32.5
C/C=N\O.NSC#CCl	9.4

* * *

# C=C(CCCl)C(C)O
C=C1CCOC1C.Cl	8.7
C=CC(=C)CCCl.O	10.7
C[C@@H]1O[C@]1(C)CCCl	6.4
CC(O)C1(CCl)CC1	5.1
C.C=C(C=O)CCCl	6.9